Calculated relative energies of isomers, kcal/mol (electronic energies, gas phase; best shapes found)

| isomer | energy |
|---|---|
| CC/N=C(\C)N(N)CO | 0.0 |
| C=C([N-]CC)[NH+](N)CO | 40.2 ± 0.6 |
| CC/N=C(\C)N([NH3+])[CH-]O | 70.1 ± 0.6 |

| isomer | energy |
|---|---|
| NC1O[SiH2]CC1=O | 0.0 |
| C=C(O[SiH3])C(N)=O | 4.2 ± 0.5 |
| N[SiH2]CC(=O)C=O | 11.0 ± 0.5 |
| NC(=O)C(=O)C[SiH3] | 13.9 ± 0.5 |
| NC(=O)/C(O)=C/[SiH3] | 20.4 ± 0.5 |
| N=C(O)C(=O)C[SiH3] | 27.8 ± 0.5 |
| N=C1OC1(O)C[SiH3] | 59.3 ± 0.5 |

| isomer | energy |
|---|---|
| CC(=O)C(N)=O | 0.0 |
| C=C(O)C(N)=O | 8.2 ± 0.4 |
| CC(=O)C(=N)O | 10.9 ± 0.4 |
| C=C([O-])C(=[NH2+])O | 39.3 ± 0.4 |
| CC1(O)OC1=N | 43.3 ± 0.4 |
| CC1(O)NC1=O | 43.7 ± 0.4 |

| isomer | energy |
|---|---|
| CC(=O)C=O | 0.0 |
| C=C(O)C=O | 2.2 ± 0.2 |
| C=C1OC1O | 34.5 ± 0.2 |

| isomer | energy |
|---|---|
| CN(C)C(=O)C[SiH3] | 0.0 |
| C=C(O[SiH3])N(C)C | 2.8 ± 0.5 |
| C/N=C(\C[SiH3])OC | 17.1 ± 0.5 |
| CN(C)/C(O)=C/[SiH3] | 19.0 ± 0.5 |
| C[NH+](C)/C([O-])=C/[SiH3] | 32.4 ± 0.5 |
| CN1CC1(O)C[SiH3] | 33.7 ± 0.5 |

| isomer | energy |
|---|---|
| O=C(S)Cc1ccncc1 | 0.0 |
| OC(=S)Cc1ccncc1 | 2.0 ± 0.7 |
| O=C1CC2=CC=NCC2S1 | 12.1 ± 0.7 |
| O/C(S)=C\c1ccncc1 | 13.4 ± 0.7 |
| O/C(S)=C/c1ccncc1 | 15.6 ± 0.7 |
| O=C1C[C@H]2C=CN=C[C@@H]2S1 | 17.2 ± 0.7 |
| O=C(S)[C@H]1[C@H]2C=CN=C[C@H]21 | 37.0 ± 0.7 |

| isomer | energy |
|---|---|
| C#CCC(=O)Cc1ccc(Cl)cc1 | 0.0 |
| O=C1C=C=CC2CC(Cl)=CC=C2C1 | 21.1 ± 0.9 |
| O=C1C=C=CC2(C=CC(Cl)=CC2)C1 | 38.9 ± 0.9 |

| isomer | energy |
|---|---|
| BC(C)(O)CN | 0.0 |
| [BH3-]C(C)(O)C=[NH2+] | 6.5 ± 0.4 |
| C[BH2-]C(=[OH+])CN | 7.4 ± 0.4 |
| [BH3-]CC(=[OH+])CN | 12.1 ± 0.4 |

| isomer | energy |
|---|---|
| CCCC1CC(=O)OO1 | 0.0 |
| CCC/C=C/C(=O)OO | 8.0 ± 0.4 |
| CCC/C=C/C(=O)[OH+][O-] | 61.9 ± 0.4 |

| isomer | energy |
|---|---|
| N#CCC(=O)Cc1ccccc1 | 0.0 |
| N=C=CC(=O)Cc1ccccc1 | 19.6 ± 0.8 |
| N#C/C=C1\C[C@H]2C=CC=C[C@@H]2O1 | 35.0 ± 0.8 |
| O=C1C=C=N[C@H]2C=CC=C[C@@H]2C1 | 57.9 ± 0.8 |